Calculated reaction energies (electronic energies, gas phase; relative to separate molecules; products apart, ions in contact; closed-shell steps only; machine-learned potential)

reaction, reaction energy (kcal/mol)
SP[C@@H]1[C@@H](S)CN1Cl -> SC1C=NC1.SPCl | -14 ± 1
SP[C@@H]1[C@@H](S)CN1Cl -> S[C@H]1CN(Cl)P[C@@H]1S | -11 ± 1
SP[C@@H]1[C@@H](S)CN1Cl -> S=CCN(Cl)CPS | 3 ± 1
SP[C@@H]1[C@@H](S)CN1Cl -> CN(Cl)C(C=S)PS | 2 ± 1
NSC1CN1C#CO -> C=C[S+](N)[C-](O)C#N | -19 ± 1
NSC1CN1C#CO -> N=[S+][CH-]CN=C=CO | -8 ± 1
NSC1CN1C#CO -> NS/C=C\N=C=CO | -32 ± 1
NSC1CN1C#CO -> NSC1C[N+]1=C=C[O-] | 0 ± 1
O=C=C=NC1(F)COCO1 -> O=C=C/N=C(/F)COC=O | -36 ± 1
O=C=C=NC1(F)COCO1 -> FC1=COCO1.N#CC=O | 0 ± 1
O=C=C=NC1(F)COCO1 -> F.O=C=C=NC1=COCO1 | 15 ± 1
C/C=C(/C(C)C)C(C)N -> C=C/C(=C/C)C(C)C.N | 14 ± 1
C/C=C(/C(C)C)C(C)N -> C/C=C/C(C)C.CC=N | 16 ± 1
C[C@@H](N)[C@@](N)(C#N)N=O -> C/C(N)=C(/N)C#N.N=O | 14 ± 1
C[C@@H](N)[C@@](N)(C#N)N=O -> C[C@H]1NC(=N)[C@@]1(N)N=O | 11 ± 1
C[Si](N)(O)C=O.O=C(F)NO -> C[Si@@](N)(O)[C@H](O)O/C(F)=N\O | 3 ± 1
C[Si](N)(O)C=O.O=C(F)NO -> C[Si](O)(C=O)NC(=O)NO.F | -11 ± 1
C[Si](N)(O)C=O.O=C(F)NO -> C=O.C[Si](N)(O)ONC(=O)F | -32 ± 1
C[Si](N)(O)C=O.O=C(F)NO -> C[Si@@](O)(C=O)N[C@](O)(F)NO | -6 ± 1
C[Si](N)(O)C=O.O=C(F)NO -> C[Si](N)(O)C(=O)NO.O=CF | -14 ± 1
C=C(P)N(C)OC(Cl)CF -> C/N=C(/C)P.O=C(Cl)CF | -34 ± 1
C=C(P)N(C)OC(Cl)CF -> C/N=C(\C)P.O=C(Cl)CF | -31 ± 1
C=C(P)N(C)OC(Cl)CF -> C/N=C(/P)CCl.O=CCF | -18 ± 1
C=C(P)N(C)OC(Cl)CF -> C=NC(=C)P.OC(Cl)CF | -16 ± 1
C=C(P)N(C)OC(Cl)CF -> C=C(Cl)ON(C)C(=C)P.F | 15 ± 1
CC/C(=C/F)CSC -> C=C(CC)CF.C=S | 28 ± 1
CC/C(=C/F)CSC -> CC[C@@H]1CSC[C@@H]1F | -19 ± 1
CC/C(=C/F)CSC -> CCC1(CF)CSC1 | -2 ± 1
CC/C(=C/F)CSC -> CC/C=C(/F)CSC | 1 ± 1
B/C=C(\C#N)OS -> S/[O+]=C1/C[BH-]2N=C21 | 42 ± 1
B/C=C(\C#N)OS -> S/[O+]=C1\C[BH-]2N=C21 | 41 ± 1
CCSC(C)(O)C(=C=O)CC -> CCC(=C=O)C(C)=O.CCS | 0 ± 1
CCSC(C)(O)C(=C=O)CC -> CC/C(C=O)=C(/C)O.CC=S | 12 ± 1
CCSC(C)(O)C(=C=O)CC -> CCC#CO.CCSC(C)=O | 30 ± 1
CCSC(C)(O)C(=C=O)CC -> CCC=C=O.CCSC(C)=O | 1 ± 1
CCSC(C)(O)C(=C=O)CC -> C=C.CCSC(C)(O)C#CO | 57 ± 1
CCSC(C)(O)C(=C=O)CC -> C.CCSC(=O)C(=C=O)CC | -7 ± 1
C=C/C(NC)=C(\O)OCS -> C/C=C(/NC)C(=O)OCS | -29 ± 1
C=C/C(NC)=C(\O)OCS -> C=CC(NC)C(=O)O.C=S | -6 ± 1
C=C/C(NC)=C(\O)OCS -> C=C/C(NC)=C(/[O-])O.C=[SH+] | 25 ± 2
C=C/C(NC)=C(\O)OCS -> C=CC(=C=O)NC.OCS | 16 ± 1
C=C/C(NC)=C(\O)OCS -> C=CC(NC)=C(O)O.C=S | 9 ± 1
C=C/C(NC)=C(\O)OCS -> C/C=C(/NC)[C@@]1(O)O[C@H]1S | -4 ± 1
COC1=C(N)C1=O -> COC1=C(O)C1=N | 20 ± 1
COC1=C(N)C1=O -> CC(=O)C(N)=C=O | -38 ± 1